Calculated reactions, lowest barriers found (gas phase, electronic energies; reactants and products apart; closed-shell steps only; machine-learned potential, ±0.6 kcal/mol)

product, barrier, reaction energy (kcal/mol)

C[C@](S)(C#N)C[SiH2][C@@H]1BC1
C[C@@]1(S)C[SiH2][C@H]2CBN=C21	12	-47
C=BC[SiH2]CC(C)(S)C#N	40	-8
BC(=C)[SiH2]CC(C)(S)C#N	40	-8
C[C@]1(S)C=N[Si@@H]([C@@H]2BC2)C1	71	-18


O=C(O)CC(CC(=O)O)C(=O)O
O=C(O)CC1CC(O)(O)OC1=O	45	10
O=C(O)CC1CC(=O)OC1(O)O	48	10
O=C(O)CC1=C(O)OC(O)(O)C1	53	32
O=C(O)CC1C=C(O)OC1(O)O	55	35
O=C(O)CCCC(=O)O.O=C=O	76	-5  (loss of carbon dioxide)
CC(CC(=O)O)C(=O)O.O=C=O	76	-6  (loss of carbon dioxide)
O=C(O)CC(CC(=O)O)=C(O)O	79	20  ([1,3] hydrogen shift)
O=C(O)CC(CO)C(=O)O.[C-]#[O+]	112	26  (loss of carbon monoxide)


N#CCC(C[SiH3])C(=O)O
N#CC[C@H]1C[SiH2]O[C@H]1O	51	-21
N=C1CC(C[SiH3])C(=O)O1	61	2
O=C(O)C1CC=N[SiH2]C1	65	-16
OC(O)C1C=C=N[SiH2]C1	69	32
N#CCCC[SiH3].O=C=O	78	-6  (loss of carbon dioxide)
N#CCC(=C=O)C[SiH3].O	82	40  (loss of water)


CC(=O)C#CO/C=C(/N)O
CC(=O)C#CO/C=C(/[NH3+])[O-]	42	24  ([1,3] hydrogen shift)
CC(=O)C#COC=C=N.O	68	30  (loss of water)


C/C=N/NC.[C-]#[N+]C(=O)F
C/C=N/N(C)C(=O)F.[C-]#[NH+]	14	-19
C/C=N/N(C)[C]/N=C(\O)F	30	-7  (addition)


CSC(Cc1ccc(C(F)(F)F)cc1)C(=O)O
CSCCc1ccc(C(F)(F)F)cc1.O=C=O	74	-4  (loss of carbon dioxide)
CSC(=C=O)Cc1ccc(C(F)(F)F)cc1.O	78	36  (loss of water)
CS[C@H]1C[C@@H]2C=CC(C(F)(F)F)=C[C@H]2OC1=O	86	31